Isomers, calculated energies in kJ/mol (gas phase, electronic energies; best shapes found; machine-learned potential, ±3 kJ/mol)

isomer,energy
NC(=S)CC(=S)CC=O,0
CC(=N)SC1CC(=S)O1,64
C=C(N)SC1CC(=S)O1,85

---

isomer,energy
NCC(=O)C1(N)CN=CN1,0
NCC(=O)C1(N)CNC=N1,3
NCC1(N)N=CNCC1=O,4
N[C@@]12CN[C@@H](NCC1=O)N2,6
NC1(N)CNC=NCC1=O,12
NC1(N)CN=CNCC1=O,17
N=C1CNC(N)NCC1=O,42
N[C@@]12CN3[C@@H](NC[C@@]31O)N2,121
N[C@]12CN[C@H](N1)N1C[C@]12O,134

---

isomer,energy
C=C/N=C1\O[C@H](C=C)C[C@@H]1F,0
C=C=NC(=O)C(F)C/C=C/C,34
C=C=N/C(=C\C)C(F)CC=O,57
C#C/N=C1/[C@@H](C)[C@@H](O)C[C@@H]1F,77
C=C=N[C@@]12O[C@@H](C[C@@H]1F)[C@@H]2C,90
C#CN[C@@]12O[C@@H](C[C@@H]1F)[C@@H]2C,147

---

isomer,energy
C[C@@H]1CCC[C@]1(C)C#N,0
C[C@@H]1C[C@H](C)[C@@H](C#N)C1,3
C=C(C#N)C(C)CCC,69

---

isomer,energy
C=CC(=O)OCN=C,0
C=CC12CN(CO1)O2,254
C=CC1=CN(CO)O1,258

---

isomer,energy
C/N=C(\N)CC(C)O,0
CN/C(N)=C/C(C)O,50
CN[C@@]1(N)C[C@H](C)O1,77
CN[C@]1(N)C[C@@H](O)C1,94

---

isomer,energy
C[C@@H]1[C@@H](C)C1(F)C=O,0
C=CC(C)/C(F)=C/O,18
C=C[C@@]1(F)CC[C@H]1O,22
C[C@@H]1[C@H]2C[C@@H](O)[C@@]12F,69

---

isomer,energy
CC/C=C(\Br)C(=O)NC,0
CC/C=C(Br)/C(O)=N\C,74
C/C=C/C(Br)=C(\O)NC,95
CCCC1(Br)C(=O)N1C,134

---

isomer,energy
C=C(CN)/C(=N\N)OC,0
CO/C(N=N)=C(/C)CN,40
C=C1CNC1(NN)OC,81
COC1=C(CN)C[NH2+][N-]1,106

---

isomer,energy
C=C/N=N/C(C)C=C,0
C=CC(C)N1CC=N1,41
C=CC(C)[N+]1=CC[N-]1,135